Calculated start, saddle point and product (electronic energies, gas phase; ±0.7 kcal/mol)

NC1(C2[BH2-][OH+]2)CCNCC1 → N[C@@]1([C@@H]2[BH2-][OH+]2)[CH-]C[NH2+]CC1 (hydrogen shift)

Reactant (Å):
B 1.3 0.3 -2.8
C 0.2 0.6 -1.8
O 1.2 1.7 -1.9
C 0.2 0.2 -0.3
N 1.5 0.2 0.2
C -0.7 1.2 0.5
C -1.0 0.6 1.9
N -1.6 -0.7 1.8
C -0.8 -1.6 1.2
C -0.5 -1.2 -0.2
H 1.1 0.5 -3.9
H 2.3 -0.4 -2.4
H -0.8 1.0 -2.1
H 1.8 1.6 -1.1
H 1.6 0.3 1.2
H 2.1 -0.6 -0.1
H -1.6 1.3 0.0
H -0.2 2.1 0.6
H -1.6 1.3 2.5
H -0.0 0.6 2.5
H -1.9 -1.0 2.7
H 0.2 -1.8 1.7
H -1.3 -2.6 1.2
H -1.4 -1.2 -0.8
H 0.2 -1.9 -0.7

Transition state (Å), 73 kcal/mol above it:
B 1.4 0.2 -2.8
C 0.2 0.6 -1.8
O 1.2 1.7 -2.0
C 0.2 0.1 -0.3
N 1.6 0.2 0.1
C -0.6 1.2 0.5
C -1.1 0.6 1.8
N -1.6 -0.7 1.6
C -0.6 -1.7 1.2
C -0.5 -1.2 -0.2
H 1.1 0.4 -4.0
H 2.3 -0.4 -2.4
H -0.7 0.9 -2.1
H 1.8 1.5 -1.2
H 1.7 0.2 1.1
H 2.1 -0.6 -0.2
H -1.4 1.5 -0.1
H 0.0 2.1 0.7
H -1.8 1.3 2.3
H -0.3 0.6 2.6
H -2.2 -1.0 2.4
H 0.3 -1.6 1.9
H -1.0 -2.7 1.3
H -1.9 -0.8 0.5
H -0.1 -1.9 -0.9

Product (Å), at 68 kcal/mol:
B 1.5 0.2 -2.8
C 0.3 0.5 -1.8
O 1.3 1.7 -2.0
C 0.3 0.1 -0.4
N 1.7 0.3 0.2
C -0.6 1.1 0.4
C -1.1 0.7 1.8
N -1.7 -0.7 1.7
C -0.6 -1.7 1.1
C -0.4 -1.2 -0.3
H 1.3 0.4 -4.0
H 2.4 -0.4 -2.4
H -0.6 0.9 -2.2
H 1.9 1.5 -1.2
H 1.7 0.3 1.2
H 2.2 -0.6 -0.1
H -1.5 1.4 -0.2
H -0.0 2.1 0.6
H -1.8 1.3 2.2
H -0.2 0.5 2.5
H -2.1 -1.0 2.6
H 0.1 -1.6 1.9
H -1.1 -2.7 1.1
H -2.4 -0.7 1.0
H -0.1 -2.0 -1.0

Bond lengths, start to saddle to product (Å; atoms in order): C10–H24 1.09, 1.71, 2.42; N8–H24 2.68, 1.17, 1.02